Addition, calculated (electronic energies, gas phase; relative to separate molecules; closed-shell steps only; machine-learned potential)

barrier in kcal/mol
C1=C[C@H]2C[C@@H]12.NCC(Cl)NN | NCC(Cl)[NH+](N)C1[CH-]C2CC21 | 43.9 ± 0.8
BrC1C2=C1S2.ClC#CC1NO1 | ClC(=C=C1NO1)[C@@]12S[C@@H]1[C@@H]2Br | 5.1 ± 0.8
O=C(O)Cc1ccc(F)cc1.O=CO | O=COC1(CC(=O)O)C=CC(F)=CC1 | 51.2 ± 1.0
C/N=N/CCN.[C-]#[N+]C(=O)Cl | C/N=N/CCN[C]/N=C(\O)Cl | 28.2 ± 0.8
C1=CCC=C1.O=CCC(=O)O | O=CCC(=O)OC1CC=CC1 | 36.8 ± 0.5
C=CO.O=C(O)CBr | CC(O)OC(=O)CBr | 24.3 ± 0.6
C=COC.O=C(O)CS | COC(C)OC(=O)CS | 22.4 ± 0.6
NCCC(=O)O.O | NCCC(O)(O)O | 43.8 ± 0.5
C1=CCC=C1.CC(=O)O | CC(O)(O)C1C=CC=C1 | 38.0 ± 0.4
C=CCCC(=O)O.Oc1ccccc1 | C=CC[C@@H](C(=O)O)[C@H]1C=C[C@H](O)C=C1 | 74.2 ± 0.6
O=C(O)CC1CC1.P | OC(CC1CC1)OP | 67.3 ± 0.6
O=C(O)CF.O=CO | O=C(CF)OC(O)O | 12.9 ± 0.6
C#[N+][O-].O=C(O)CS | O=NCOC(=O)CS | 54.2 ± 0.6
NCCC(=O)O.c1ccoc1 | O=C(O)CCNC1CC=CO1 | 58.9 ± 0.8
C#N.C=CCCC(=O)O | C=CCCC(=O)OC=N | 23.6 ± 0.6
CC(=O)O.CCCC(=O)O | CC(O)(O)CCCC(=O)O | 84.0 ± 0.5
N#C[C@@H]1C[C@@H]1F.OC1=CC/1=N/P | N=C([PH2]=NC1=CC1=O)[C@@H]1C[C@@H]1F | 11.3 ± 0.8
C=CO.CCCC(=O)O | CCCC(=O)OCCO | 44.6 ± 0.4
C=CC=C.O=C(O)CC(F)F | C/C=C\CC(F)(F)CC(=O)O | 59.4 ± 2.2
C=CCC(=O)O.N | C=CCC(N)(O)O | 37.5 ± 0.5
O=C(O)CCCO.c1ccoc1 | O=C(CCCO)OC1CC=CO1 | 39.5 ± 0.5
C=P.O=C(O)CC1CC1 | C=POC(O)CC1CC1 | 46.8 ± 0.6
O=C(O)CCCO.c1ccoc1 | O=C(CCCO)OC1C=COC1 | 41.5 ± 0.5
C=CC=C.CC(C)CC(=O)O | C/C=C\CC(C(=O)O)C(C)C | 53.6 ± 2.1
C#CCCC(=O)O.O=[O+][O-] | C#CCCC(=O)OOOO | 19.3 ± 0.4